Substituent effects on [R]CC(=O)CC(O)C1CC1, computed (gas phase, electronic energies; products apart; lowest routes found; from a machine-learned potential, ±0.019 eV)

R = cyanomethyl: N#CCCC(=O)CC(O)C1CC1 → C=C(O)CCC#N.O=CC1CC1

| R | barrier relative to R = H (eV) | reaction energy (eV) |
|---|---|---|
| cyanomethyl | -0.03 | 1.04 |
| carboxy | 0.02 | 0.92 |
| hydroxy | 0.10 | 1.12 |
| H | 0.00 | 1.06 |
| hydroxymethyl | 0.25 | 1.09 |
(R = H: 1.63 eV)